Ring opening, calculated (gas phase, no zero-point energy; closed-shell steps only)

(reaction energy, barrier; kcal/mol)
- [O-]C1(F)C=CC1=[SH+] → [O-]/C(F)=C/C=C=[SH+]: -18.2 ± 0.5, 0.8 ± 0.5
- CC1=CN/C1=N\C1C=C1 → CC(=C=NC1C=C1)C=N: -8.0 ± 0.7, 19.8 ± 0.6
- C1NC2=C1CON2 → C=C1CN/C1=[NH+]/[O-]: -18.6 ± 0.5, 19.8 ± 0.5
- C#C[C@H]1OC2=CNN2[C@H](C)O1 → C#C[C@H]1OC(C=N)=N[C@H](C)O1: -54.0 ± 0.8, 24.3 ± 0.8
- C/C=C(\C)SC1=NC(O)C1 → C=C(/N=C/O)S/C(C)=C/C: -11.0 ± 0.7, 24.5 ± 0.7
- C#C[C@]1(C)[C@@H]2C=NN21 → C#CC1(C)C=CN=N1: -40.8 ± 0.6, 27.9 ± 2.1
- O=C[C@H]1/C(=N/O)[C@H]1S → [O-]/C=C/C(C=[SH+])=N/O: 23.0 ± 2.1, 28.6 ± 2.1
- C/C=C(\C)SC1=NC(O)C1 → C=C(/N=C\O)S/C(C)=C/C: -10.2 ± 0.7, 40.6 ± 0.7
- O=[N+]([O-])c1cnco1 → C#[N+]/C=C(\[O-])[N+](=O)[O-]: 38.2 ± 0.6, 45.3 ± 0.6
- CC[C@]1(C)N[C@]1(C)Cl → CC/C(C)=[NH+]\[C-](C)Cl: 28.7 ± 0.6, 46.0 ± 0.6
- Nc1cnco1 → [NH2+]=C=C/N=C\[O-]: 48.7 ± 0.4, 49.7 ± 0.4
- CC(=O)C1NNC1=N → C/C([O-])=C/NNC#[NH+]: 51.2 ± 2.1, 56.0 ± 2.1